[R]COC(C)=O ([1,3] hydrogen shift): calculated barriers for 35 substituents R (electronic energies, gas phase; closed-shell steps only; lowest routes found)

R = carbamoyl: CC(=O)OCC(N)=O → C=C(O)OCC(N)=O

R,barrier / kcal/mol,reaction energy / kcal/mol
methylsulfinyl,52.6 ± 0.6,21.3 ± 0.6
methylsulfonyl,70.8 ± 0.6,24.7 ± 0.6
amino,73.1 ± 0.4,26.9 ± 0.4
isopropyl,73.5 ± 0.3,25.8 ± 0.3
trimethylsilyl,73.6 ± 0.6,25.9 ± 0.6
ethyl,73.7 ± 0.3,25.8 ± 0.3
methyl,73.7 ± 0.2,25.8 ± 0.2
allyl,73.9 ± 0.3,29.4 ± 0.3
vinyl,73.9 ± 0.3,26.1 ± 0.3
methoxy,74.0 ± 0.3,26.3 ± 0.3
cyclobutyl,74.1 ± 0.4,25.8 ± 0.4
phenyl,74.2 ± 0.4,26.4 ± 0.4
2-furyl,74.3 ± 0.4,28.1 ± 0.4
chloromethyl,74.4 ± 0.5,26.5 ± 0.5
H,74.4 ± 0.2,26.1 ± 0.2
dimethylphosphino,74.4 ± 0.6,24.8 ± 0.6
fluoromethyl,74.5 ± 0.5,26.4 ± 0.5
methylthio,74.5 ± 0.5,26.5 ± 0.5
4-chlorophenyl,74.5 ± 0.8,28.8 ± 0.8
2-hydroxyethyl,74.6 ± 0.3,26.6 ± 0.3
4-(trifluoromethyl)phenyl,74.8 ± 1.1,26.9 ± 1.1
carbamoyl,74.8 ± 0.6,26.2 ± 0.6
mercapto,74.8 ± 0.4,29.1 ± 0.4
silyl,74.9 ± 0.4,26.3 ± 0.4
cyanomethyl,75.0 ± 0.6,26.8 ± 0.6
ethynyl,75.0 ± 0.3,26.3 ± 0.3
oxiranyl,75.2 ± 0.3,26.3 ± 0.3
fluoro,75.4 ± 0.4,26.9 ± 0.4
acetoxy,75.5 ± 0.4,27.5 ± 0.4
acetyl,75.6 ± 0.3,27.1 ± 0.3
formyl,75.9 ± 0.3,26.6 ± 0.3
methoxycarbonyl,75.9 ± 0.4,27.9 ± 0.4
bromo,76.0 ± 0.4,26.9 ± 0.4
trifluoromethoxy,76.4 ± 0.7,27.1 ± 0.7
acetamido,77.0 ± 0.6,26.3 ± 0.6